Computed reactions, easiest found (electronic energies, gas phase; reactants and products apart; machine-learned potential, ±2 kJ/mol)

reaction, barrier, reaction energy (kJ/mol)
CC[SiH2]C#N.O=CCl>>CC[SiH](C#N)OCCl,142,-168
CC[SiH2]C#N.O=CCl>>CC[SiH2]OC(Cl)C#N,194,-69
CC[SiH2]C#N.O=CCl>>CC[SiH]=C=NC(O)Cl,219,166
CC[SiH2]C#N.O=CCl>>Cl.N#C[SiH2]CCC=O,236,-6